Loss of ketene: 4 computed examples (gas phase, electronic energies; products apart; closed-shell steps only; ±2 kJ/mol)

(reaction energy, barrier; kJ/mol)
C=COC(O)C#CC | C=C=O.CC=C=CO | 39 | 206
C#CB(C)C(=C)O | C=C=BC.C=C=O | 189 | 243
C=C=C(C)N(C)C(=C)O | C=C/C(C)=N\C.C=C=O | -18 | 159
CCC(=N)OC(C)=O | C=C=O.CCC(N)=O | 76 | 260